Calculated reaction energies (gas phase, electronic energies; relative to separate molecules; products apart, ions in contact; closed-shell steps only; from a machine-learned potential, ±0.5 kcal/mol)

CCC(Cl)NN
- CC/C=N/N.Cl: ΔE 12.7 kcal/mol  (loss of hydrogen chloride)
- C/C=C/NN.Cl: ΔE 20.8 kcal/mol  (loss of hydrogen chloride)
- CCC(=N)Cl.N: ΔE -12.5 kcal/mol  (loss of ammonia)

CC(=C=C(C)S/C=N/N)ON
- CC#CC(C)ON.NN=C=S: ΔE 12.3 kcal/mol
- CC#CC(C)S/C=N/N.N=O: ΔE 27.0 kcal/mol
- CC(=C=C(C)SC#N)ON.N: ΔE -18.5 kcal/mol  (loss of ammonia)

C=CC1(Br)CN1C
- C=NC/C(Br)=C\C: ΔE -14.4 kcal/mol
- C=C[C-](Br)[N+](=C)C: ΔE 14.3 kcal/mol  (ring opening)
- Br.C=C=C1CN1C: ΔE 40.7 kcal/mol  (loss of hydrogen bromide)
- C=NC/C(Br)=C/C: ΔE -16.1 kcal/mol
- C=CC1=C[NH+]1C.[Br-]: ΔE 33.1 kcal/mol  (loss of bromide)

CC1C(=S)N1C.CCCS
- CCCSC(=S)C(C)NC: ΔE -38.5 kcal/mol

C=C1CCC1(F)C(=O)SN=O
- O=C=S.O=NCC1=C(F)CC1: ΔE -5.4 kcal/mol
- C=C(F)C(=O)SN=O.C=C=C: ΔE 34.6 kcal/mol  (retro-[2+2] cycloaddition)
- C=C1CC=C1C(=O)SN=O.F: ΔE 13.8 kcal/mol  (loss of hydrogen fluoride)

C#CSC(C)O.ClN1CCS1
- C[C@H](O)S[C][C@H](Cl)N1CCS1: ΔE -13.6 kcal/mol

N=C[C@]1(F)C[C@H](Cl)NC(=S)O1
- Cl.N=CC1(F)CC=NC(=S)O1: ΔE 24.8 kcal/mol  (loss of hydrogen chloride)
- CC(F)(C=N)OC(=S)/N=C/Cl: ΔE 24.8 kcal/mol

CSC(F)C(C)=S
- C/C(S)=C\F.C=S: ΔE 30.7 kcal/mol
- C/C(S)=C/F.C=S: ΔE 29.4 kcal/mol
- CS/C(F)=C(\C)S: ΔE 0.9 kcal/mol
- CS/C(F)=C(/C)S: ΔE 1.2 kcal/mol  ([1,3] hydrogen shift)
- C=C1SC1SC.F: ΔE 20.3 kcal/mol  (loss of hydrogen fluoride)
- C=C(S)C(F)SC: ΔE 3.6 kcal/mol  ([1,3] hydrogen shift)
- C[C@]1(S)CS[C@@H]1F: ΔE -3.1 kcal/mol